Lowest calculated barriers found (gas phase, electronic energies; products apart)

C=C1NC1(O)Br
→ C=C(N)C(=O)Br: ΔE -45 ± 1 kcal/mol   Ea = 27 ± 1 kcal/mol
→ Br.C=C1NC1=O: ΔE 8 ± 1 kcal/mol   Ea = 30 ± 1 kcal/mol
→ N=C1CC1(O)Br: ΔE -2 ± 1 kcal/mol   Ea = 31 ± 2 kcal/mol


C/C=C(/C)C(OC)=C1COC1
→ COC1=C(C)C(C)C12COC2: ΔE 0 ± 1 kcal/mol   Ea = 43 ± 1 kcal/mol
→ C=O.CCC(C)=C=C1COC1: ΔE 24 ± 1 kcal/mol   Ea = 60 ± 1 kcal/mol


N[C@]1(F)C[C@@H]1Cl
→ C=CC(=N)F.Cl: ΔE -4 ± 1 kcal/mol   Ea = 34 ± 1 kcal/mol
→ N=C(F)CCCl: ΔE -20 ± 1 kcal/mol   Ea = 55 ± 1 kcal/mol
→ F.N=C1CC1Cl: ΔE 26 ± 1 kcal/mol   Ea = 58 ± 1 kcal/mol
→ F.NC1=CC1Cl: ΔE 29 ± 1 kcal/mol   Ea = 59 ± 1 kcal/mol
→ F.NC1=C(Cl)C1: ΔE 38 ± 1 kcal/mol   Ea = 61 ± 1 kcal/mol
→ N[C@@]1(Cl)C[C@H]1F: ΔE 4 ± 1 kcal/mol   Ea = 70 ± 1 kcal/mol
→ Cl.NC1(F)C=C1: ΔE 36 ± 1 kcal/mol   Ea = 80 ± 1 kcal/mol